Computed reactant, transition state and product (gas phase, no zero-point energy; ±0.8 kcal/mol)

C=C1C(O)=C2POC1CN2N → C=C1C(=O)[C@@H]2PO[C@H]1CN2N ([1,3] hydrogen shift)

20
reactant, positions in Å
C -2.134 0.720 -1.648
C -1.072 0.618 -0.853
C -0.949 0.986 0.563
O -1.387 2.211 0.895
C 0.047 0.316 1.248
P 1.488 1.396 0.855
O 1.266 1.260 -0.815
C 0.356 0.246 -1.280
C 0.717 -1.074 -0.633
N 0.200 -1.035 0.752
N 1.132 -1.756 1.605
H -2.054 0.535 -2.711
H -3.103 0.984 -1.250
H -1.099 2.387 1.801
H 2.416 0.339 1.053
H 0.443 0.218 -2.363
H 1.806 -1.185 -0.624
H 0.274 -1.916 -1.166
H 0.825 -1.547 2.550
H 0.895 -2.735 1.472

20
transition state, 28 kcal/mol above the reactant
C -2.019 0.986 -1.820
C -1.005 0.759 -0.985
C -1.005 1.031 0.445
O -1.661 1.875 1.134
C 0.016 0.414 1.241
P 1.478 1.465 0.720
O 1.332 1.197 -0.939
C 0.372 0.204 -1.321
C 0.646 -1.090 -0.558
N 0.154 -0.987 0.836
N 1.119 -1.646 1.704
H -1.935 0.771 -2.876
H -2.954 1.385 -1.452
H -0.951 1.364 2.020
H 2.379 0.419 1.050
H 0.482 0.054 -2.393
H 1.730 -1.248 -0.559
H 0.167 -1.940 -1.047
H 0.809 -1.409 2.643
H 0.915 -2.637 1.610

20
product, -43 kcal/mol relative to the reactant
C -1.991 1.016 -1.850
C -1.003 0.800 -0.983
C -1.105 1.161 0.464
O -1.980 1.833 0.955
C 0.073 0.582 1.228
P 1.603 1.500 0.649
O 1.326 1.234 -0.967
C 0.350 0.229 -1.305
C 0.606 -1.033 -0.493
N 0.067 -0.849 0.861
N 0.924 -1.567 1.790
H -1.887 0.763 -2.896
H -2.921 1.452 -1.513
H -0.086 0.689 2.297
H 2.457 0.408 0.958
H 0.463 0.036 -2.370
H 1.689 -1.209 -0.462
H 0.122 -1.895 -0.953
H 0.365 -1.677 2.631
H 0.994 -2.508 1.412

Bond lengths, start to saddle to product (Å; atoms in order): O4-H14 0.97, 1.25, 2.59; C5-H14 2.43, 1.56, 1.09